Computed reactions, easiest found (electronic energies, gas phase; reactants and products apart; closed-shell steps only; machine-learned potential, ±0.8 kcal/mol)

**CC(=O)/C=C/Cl.c1cc[nH]c1**

| product | barrier (kcal/mol) | reaction energy (kcal/mol) |
|---|---|---|
| C/C(O)=C/C(Cl)c1cc[nH]c1 | 34.3 | -17.2 |
| C[C@@](O)(/C=C/Cl)[C@@H]1C=CC=N1 | 38.0 | 2.8 |
| C=C(/C=C/Cl)OC1CC=CN1 | 44.2 | 13.4 |
| CC(=O)C[C@@H](Cl)[C@H]1C=CN=C1 | 51.8 | -6.9 |
| CC(=O)/C=C(/Cl)C1C=CCN1 | 61.4 | 3.0 |

* * *

**C=C=C(N)C(C)(Cl)CNCN**

| product | barrier (kcal/mol) | reaction energy (kcal/mol) |
|---|---|---|
| C#C/C(N)=C(/C)CNCN.Cl | 47.0 | 18.5 |
| C=C=C(N)C(C)(Cl)CN.C=N | 56.8 | 19.1 |
| C=C(Cl)CNCN.CC#CN | 66.4 | 31.4 |
| CC1=C([NH-])C(C)(Cl)C[NH+]1CN | 68.0 | 7.4 |
| C=C=C(N)C(C)Cl.C=NCN | 106.7 | 22.1 |

* * *

**CSCC(=O)/C=C/NC(C)=O**

| product | barrier (kcal/mol) | reaction energy (kcal/mol) |
|---|---|---|
| C=C(O)N/C=C/C(=O)CSC | 68.4 | 22.7 |
| C=C=O.CSCC(=O)/C=C/N | 84.2 | 37.4 |
| C.CSCC(=O)/C=C/N=C=O | 86.7 | 18.3 |
| CC=O.CSC/C(O)=C/C#N | 112.3 | 29.0 |

* * *

**C=CC(=O)CS**

| product | barrier (kcal/mol) | reaction energy (kcal/mol) |
|---|---|---|
| C=CC1(O)CS1 | 35.0 | 9.5 |
| C=S.CC=C=O | 52.6 | 31.1 |
| CC1SCC1=O | 56.9 | -5.8 |
| C=C.O=C1CS1 | 62.6 | 29.2 |
| C=C/C(O)=C\S | 63.7 | 8.0 |
| C=C=C(O)CS | 73.3 | 25.1 |